Isomers by computed energy, kcal/mol (gas phase, no zero-point energy; best shapes found; from a machine-learned potential, ±0.6 kcal/mol)

isomer,energy
Cc1nc(O)nc(Cl)c1C,0.0
Cc1[nH]c(=O)nc(Cl)c1C,2.6
C=C(N)/C(C)=C(/Cl)N=C=O,35.4

isomer,energy
CP[SiH](O)OC=O,0.0
CPO[SiH2]OC=O,2.8
CP[SiH]([O-])[OH+]C=O,56.3
CP[SiH]1OCOO1,83.7
CPC1OO[SiH2]O1,95.3
CP[SiH2]OOC=O,109.8

isomer,energy
N=C1CC=C[SiH2]CC1P,0.0
C#C/C=C(/N)C(P)C[SiH3],34.0
C#CCC(=N)C(P)C[SiH3],36.4
C#CC[C@]1(N)P[C@H]1C[SiH3],38.8

isomer,energy
C=C(/C=C(\C)C(C)Cl)OC,0.0
C=C(/C=C(\C)OC)C(C)Cl,0.6
CO/C(C)=C\C(C)=C(/C)Cl,1.2